Isomers, calculated energies in kcal/mol (gas phase, electronic energies; best shapes found; ±0.6 kcal/mol)

isomer,energy
CC1(N)CCCC1=O,0
CCCC(=O)C(C)=N,11
CC/C=C(\O)C(C)=N,13
CCCC1(O)N=C1C,40

isomer,energy
CCC1(C)OPC[SiH2]1,0
C/C=C(\C)[SiH2]CPO,6
C=C(CC)[SiH2]CPO,8
CCC1(C)[OH+]PC[SiH-]1,62

isomer,energy
O=C/C=C\C1=NC1=O,0
O=C1CC=C2C(=O)N12,3
O=C1C#CCC(O)=N1,11

isomer,energy
CC1CC(O)=C(CO)C1,0
CC(C)CC(=C=O)CO,14
C[C@H]1C[C@H](O)[C@]2(CO2)C1,17